Computed reactions, easiest found (electronic energies, gas phase; reactants and products apart; closed-shell steps only; from a machine-learned potential)

reaction, barrier, reaction energy (kJ/mol)
C=C=NC=O.O=CC/C=C\O>>C=C1N=CO[C@@H](CC=O)[C@H]1O  94 ± 3  -162 ± 3
C=C=NC=O.O=CC/C=C\O>>C=C(N=C=O)C(O)CCC=O  122 ± 3  -207 ± 3
C=C=NC=O.O=CC/C=C\O>>C=C(NC=O)O/C=C/C=C\O  127 ± 3  -113 ± 3
C=C=NC=O.O=CC/C=C\O>>C=C=N[C@@H](O)[C@@H](O)/C=C/C=O  138 ± 3  -52 ± 3
CC1=C(C=O)CCCO1>>C=C1OCCC/C1=C/O  143 ± 2  69 ± 2
CC1=C(C=O)CCCO1>>C=C.C=C(C=O)C(C)=O  229 ± 2  145 ± 2
CC1=C(C=O)CCCO1>>C=CC/C(C=O)=C(/C)O  341 ± 2  64 ± 2
CC1=C(C=O)CCCO1>>C=C=C(C=O)CCCO  345 ± 2  143 ± 2
C/C=C/C#CS.ClC1(Cl)[C@@H]2C[C@@H]21>>C[C@@H](C=C=CS)[C@@]12C[C@@H]1C2(Cl)Cl  230 ± 4  -104 ± 4
CC(O)CP(C)S>>CC(C)O.CP=S  268 ± 2  75 ± 2
CC(O)CP(C)S>>C/C=C/P(C)S.O  280 ± 2  52 ± 2
CC(O)CP(C)S>>C/P=C/C(C)O.S  283 ± 2  155 ± 2
CC(O)CP(C)S>>C=CCP(C)S.O  292 ± 2  60 ± 2
CC(O)CP(C)S>>C.CC(O)CP=S  326 ± 2  65 ± 2
CC(O)CP(C)S>>CC=O.CP(C)S  373 ± 2  53 ± 2
CC(O)CP(C)S>>C.CP(S)CC=O  381 ± 2  44 ± 2
OCN/C=C\F>>C=O.N/C=C\F  197 ± 2  72 ± 2
OCN/C=C\F>>C=O.N=CCF  207 ± 2  69 ± 2
OCN/C=C\F>>C=N/C=C\F.O  254 ± 2  67 ± 2
OCN/C=C\F>>FC1CNCO1  335 ± 2  -67 ± 2
OCN/C=C\F>>O=CN/C=C\F.[H][H]  338 ± 2  39 ± 2
OCN/C=C\F>>O/C=N/C=C\F.[H][H]  417 ± 2  92 ± 2
CC(C)CN=S.OSc1cc(=S)oo1>>CC(C)/C=N/SSC1C=C(SO)OO1  73 ± 9  -114 ± 9
CC(C)CN=S.OSc1cc(=S)oo1>>CC(C)/C=N/S[C@@H]1C(=S)OO[C@H]1SO  82 ± 9  -133 ± 9
CC(C)CN=S.OSc1cc(=S)oo1>>CC(C)/C=N\S[C@@H]1C(=S)OO[C@H]1SO  96 ± 9  -152 ± 9
CNCOC(N)N>>CNCO.N=CN  203 ± 2  45 ± 2
CNCOC(N)N>>CNCN.NC=O  226 ± 2  0 ± 2
CNCOC(N)N>>CNCOC=N.N  240 ± 2  35 ± 2
CSCC#CCl.N=C(O)O>>CSC/C=C(\Cl)NC(=O)O  134 ± 3  -239 ± 3